Computed reactions and their energies (gas phase, electronic energies; products in contact; ±3 kJ/mol)

N#C[CH2:3][C:1]([O-])(CC(F)(F)F)[F:2]>>N#C/[CH:3]=[C:1](/[O-])CC(F)(F)F.[FH:2]
broken C1–F2, C3–H4; formed F2–H4
ΔE = -40 kJ/mol

N#[C:4][CH2:3][C:1]([O-])(CC(F)(F)F)[F:2]>>N#[C-:4].O=[C:1](CC(F)(F)F)[CH2:3][F:2]
broken C1–F2, C3–C4; formed F2–C3
ΔE = 106 kJ/mol

N#C[CH2:3][C:2]([O-])(F)[CH2:1]C(F)(F)F>>N#C[C@@H:3]([CH2:1]C(F)(F)F)[C@H:2]([O-])F
broken C1–C2, C3–H4; formed C1–C3, C2–H4
ΔE = 13 kJ/mol